Computed activation energies (gas phase, electronic energies; relative to the pair in contact; closed-shell steps only; from a machine-learned potential, ±0.5 kcal/mol)

{
  "reactant": "C=[O+]C.N#N",
  "reactions_kcal_mol": [
    {
      "product": "C=O.C[N+]#N",
      "barrier": 56,
      "type": "substitution at carbon"
    }
  ]
}